Isomers, calculated energies in kcal/mol (electronic energies, gas phase; best shapes found; ±0.6 kcal/mol)

CC1=N[C@H](C)[C@H](CCl)O1  0.0
CC(=O)NC/C=C/CCl  2.2
CC(=O)N[C@H]1C[C@@H]1CCl  7.9
C=CC(CCl)OC(C)=N  18.0